Loss of carbon monoxide, calculated (electronic energies, gas phase; products apart; closed-shell steps only; ±0.6 kcal/mol)

(reaction energy; kcal/mol)
C[SiH]1C=CSSC1=O | C[SiH]1C=CSS1.[C-]#[O+] | -13
C=COCC(=O)C(=O)Cl | C=COCC(=O)Cl.[C-]#[O+] | -2
C=NC1(C=O)OC1(C)C | C=N[C]C(C)(C)O.[C-]#[O+] | +18
C=C(C)C(=C=O)NCC | CCN=C=C(C)C.[C-]#[O+] | 0
C/C(NN)=C(\C#N)C(Br)C=O | CC(NN)/C(C#N)=C\Br.[C-]#[O+] | +12
COC1(SC)CCC1=O | COC1(SC)CC1.[C-]#[O+] | +11
C[C@H]1OC(=O)[C@@]1(F)Cl | CC(=O)C(F)Cl.[C-]#[O+] | +1